Loss of bromide, calculated (gas phase, electronic energies; relative to separate molecules; products in contact; closed-shell steps only; ±3 kJ/mol)

reaction energy in kJ/mol
C=C(O)C(N)CC(F)(Br)Br | C=C(O)C([NH3+])/C=C(/F)Br.[Br-] | 113
Br[C@]12CSC[C@@H]1O2 | O=C1C[S+]2CC12.[Br-] | -110
N=C(Br)CO.OCC1NN1 | N#CCO.OCC1N[NH2+]1.[Br-] | -65
CCC(O)(Cl)Br.CCN1N=C1C | CCC(=O)Cl.CC[NH+]1N=C1C.[Br-] | -86
CNCC/C(OC)=C(/C)Br | C/C=C(/C/C=[NH+]/C)OC.[Br-] | -5